Isomers by computed energy, kcal/mol (electronic energies, gas phase; best shapes found; machine-learned potential)

C[C@@H]1C=NN[C@@H]1O < CC(C=O)/C=N/N < C/C=C(O)/C=N\N < CC(C=O)CN=N < C=CC(O)/C=N/N < C[C@H]1[C@@H](O)[C@@H]1N=N < C[C@@H]1/C(=N/N)[C@@H]1O
0.0, 9.4 ± 0.5, 14.5 ± 0.5, 15.3 ± 0.5, 20.2 ± 0.5, 30.7 ± 0.5, 41.0 ± 0.5

CC(C=C=O)C(Cl)Cl < C/C=C/C(O)=C(Cl)Cl < C[C@H]1C(Cl)=C(O)[C@@H]1Cl < CC1C=C(O)C1(Cl)Cl < O[C@H]1[C@@H]2C[C@@H]2C1(Cl)Cl
0.0, 3.5 ± 0.6, 7.1 ± 0.6, 10.4 ± 0.6, 20.7 ± 0.6

CC1=[NH+]C=CCO1 < C=C/C=[NH+]\C(C)=O < C=C=C/[NH+]=C(/C)O < C=CC1[NH+]=C(C)O1
0.0, 11.9 ± 0.5, 24.2 ± 0.5, 26.4 ± 0.5

C=C1OC(F)=CC(=N)C1C < CC1C(=O)CC(F)=C=C1N < C=C1OC(F)=C=C(N)C1C < CC(=O)C(C)C(=N)C#CF
0.0, 20.6 ± 0.7, 37.0 ± 0.7, 39.1 ± 0.7

CC(=S)/C=C1\N=NO1 < CC1=C/C(=N\N=O)S1 < CC1=CC2(N=NO2)S1
0.0, 0.5 ± 0.7, 4.1 ± 0.7

C[C@]1(C=S)CC[C@H](O)C1=O < CC1(C=S)CCC(O)=C1O < CC12CCC(O)=C1OSC2 < C[C@]1(C=S)CC[C@@H]2O[C@@]21O < C/C(=C/[S-])CCC(O)C#[O+]
0.0, 8.6 ± 0.7, 15.2 ± 0.7, 17.3 ± 0.7, 55.6 ± 2.1